Calculated relative energies of isomers, kJ/mol (electronic energies, gas phase; best shapes found; from a machine-learned potential, ±2 kJ/mol)

isomer,energy
CC1=NC(=N)N=C1,0
C=C(C)/N=N\C#N,202
CC1=NN=C=NC1,259

isomer,energy
C#CC(=N)C(=C)CC,0
C#CC1=C(CC)CN1,77
C=C=C1NCC12CC2,109
CCC1=C=C=CNC1,182

isomer,energy
C=N/C=C/C(C)CC,0
CC[C@@H]1C[C@@H]1/C=N/C,23
CC[C@@H](C)[C@H]1C=NC1,27

isomer,energy
CC/C(F)=C1/CCON=C1Br,0
C=CC(/C(Br)=N\O)=C(\F)CC,25
C/C=C(/F)C1=C(Br)NOCC1,35

isomer,energy
CC(C)OC1(F)C=CC=N1,0
CC(C)OC1C=CC(F)=N1,5
C[C@@H]1C[C@]2(F)C=CCN2O1,101
CC(C)On1cccc1F,135

isomer,energy
CCCC(=O)CPN,0
CC[C@@H]1NPC[C@H]1O,18
C/C=C/C(O)CPN,66

isomer,energy
CCC/C(C=O)=N/C,0
C=N/C(=C\O)CCC,0
C=N/C(=C/O)CCC,27
CCCC1=NCC1O,36
CC/C=C1/NCC1O,52
CCC[C@@]12NC[C@@H]1O2,103

isomer,energy
C[C@@H]1[C@@H]2CC[C@H]1PC2,0
CPC1CCC=C1C,41
C[C@H]1[C@H]2CC[C@@H]1P2C,63

isomer,energy
C/C=C1/C[C@H](Br)[C@H]1F,0
C[C@@H]1C/C1=C/[C@H](F)Br,59
C[C@@H]1C/C1=C\[C@@H](F)Br,59
C[C@@H]1C[C@@]12[C@H](F)[C@H]2Br,87
CC1=C(C(Br)CF)C1,107
CCCC1=C(F)C1Br,122
C[C@@H]1C=C1[C@H](F)CBr,122

isomer,energy
C=CCC(F)OC,0
CO/C=C(/C)CF,27
CO[C@H]1C[C@@H](F)C1,38
COC(C)/C=C/F,38
C=C(CF)COC,46
CO[C@@H]1C[C@@H]1CF,67